Reactions found by calculation (electronic energies, gas phase; closed-shell steps only; machine-learned potential)

O=[N+](C1=[CH:1]CCC1F)[O-:2]>>[O-][N+]1=C2[C@H](F)CC[C@@H:1]2[O:2]1
formed C1-O2
barrier 53.0 ± 0.7 kcal/mol; ΔE = 32.7 ± 0.6 kcal/mol

[O-][N+:2]([C:1]1=CCCC1F)=[O:3]>>O=[N:2][O:3][C:1]1=CCCC1F
broken C1-N2; formed C1-O3
barrier 60.5 ± 0.7 kcal/mol; ΔE = 0.4 ± 0.6 kcal/mol

O=[N+]([O-])[C:2]1=[CH:1]CC[CH:3]1[F:4]>>O=[N+]([O-])[C@@:2]1([F:4])[C@@H:1]2CC[C@@H:3]21
broken C3-F4; formed C1-C3, C2-F4
barrier 68.0 ± 0.7 kcal/mol; ΔE = 32.6 ± 0.6 kcal/mol

---

[SiH3]C1=N[S:1]C[CH2:2]1>>[SiH3]C1=[CH:2]C[SH+:1][N-]1
broken C2-H3; formed S1-H3
barrier 54.4 ± 0.5 kcal/mol; ΔE = 40.9 ± 0.4 kcal/mol

C1CC([SiH3:1])=[N:2]S1>>C1CC(=[SiH2:1])[NH:2]S1
broken Si1-H3; formed N2-H3
barrier 57.5 ± 0.5 kcal/mol; ΔE = 30.7 ± 0.4 kcal/mol

C1C[C:2]([SiH3:1])=[N:3]S1>>C1C[CH:2]2[SiH2:1][N:3]2S1
broken Si1-H4; formed Si1-N3, C2-H4
barrier 67.8 ± 2.0 kcal/mol; ΔE = 15.3 ± 0.4 kcal/mol

C1S[N:3]=[C:2]([SiH3:1])[CH2:4]1>>C1S[N:3]([SiH3:1])[CH:2]=[CH:4]1
broken Si1-C2, C4-H5; formed Si1-N3, C2-H5
barrier 69.6 ± 0.5 kcal/mol; ΔE = 0.0 ± 0.4 kcal/mol

[SiH3]C1=N[S:1][CH2:2][CH2:3]1>>[SiH3]/C(N=[S:1])=[CH:3]/[CH3:2]
broken S1-C2, C3-H4; formed C2-H4
barrier 83.4 ± 0.4 kcal/mol; ΔE = 31.0 ± 2.0 kcal/mol

---

O/[CH:1]=[O+]/[O-:2]>>O[C:1]O[OH:2]
broken C1-H3; formed O2-H3
barrier 24.4 ± 0.3 kcal/mol; ΔE = -1.1 ± 0.2 kcal/mol

---

C/[CH:1]=C1\CC2O[CH2:2][O:3][N:4]12>>C[CH2:1]C1=[N:4]C(O[CH:2]=[O:3])C1
broken C2-H5, O3-N4; formed C1-H5
barrier 46.8 ± 0.6 kcal/mol; ΔE = -51.1 ± 0.6 kcal/mol